Loss of methane, calculated (gas phase, no zero-point energy; products apart; closed-shell steps only)

(reaction energy; kJ/mol)
- C=C(OC)[Si](C)(O)C#N → C.C=C(OC)[Si](=O)C#N: 203 ± 3
- C=CSC(CC)[Si](C)(C)N → C.C=CSC(CC)[Si](C)=N: 209 ± 3
- CP[C@H](C)C[C@@H](C)C(C)(C)O → C.CPC(C)C/C(C)=C(/C)O: 73 ± 3
- C/C(N)=C(\O)C(C)(Cl)C=O → C.CC(Cl)(C=O)C([O-])=C=[NH2+]: 168 ± 3
- C=C(C)/C=C/C=N\SC → C.C=C(C)C=C=CN=S: 214 ± 9
- CC(N)(N)CC#N → C.N#CCC(=N)N: 42 ± 2
- CCCOC(C)(O)OCN → C.CCCOC(=O)OCN: -37 ± 3
- C=C(C)/C(N)=C/CC → C.C=CC(=N)C(=C)C: 76 ± 2
- C=C(C)/C(C)=C(/F)CN → C.C=C=C(C)/C(F)=C/N: 115 ± 3
- CC(C)(C)C(CO)C(C)(C)F → C.CC(C)=C(CO)C(C)(C)F: 73 ± 3
- C=C/C(CC)=N/C[SiH3] → C.C=CC(=C)/N=C/[SiH3]: 90 ± 2
- CC/C(O)=N\NC(C)=O → C.CC/C(O)=N\N=C=O: 79 ± 3
- C[C@H]1N2CC(C2)[C@]1(C)S → C.CC1C(=S)C2CN1C2: 63 ± 3
- CC(=O)N/N=C/C=C/OC(C)=O → C.CC(=O)O/C=C/C=N/N=C=O: 69 ± 4